Calculated reactions, lowest barriers found (gas phase, electronic energies; reactants and products apart; machine-learned potential, ±0.02 eV)

From BO.CC(=O)OC[SiH3]
* [BH3-][OH+][SiH2]COC(C)=O, activation energy 0.70 eV, energy change -0.07 eV  (addition)
* CC=O.OBOC[SiH3], activation energy 1.05 eV, energy change -0.93 eV
* CC(=O)OC[SiH2]BO.[H][H], activation energy 1.46 eV, energy change 0.34 eV
* BOC(C)(O)OC[SiH3], activation energy 1.67 eV, energy change 0.21 eV  (addition)
* BO[SiH2]COC(C)=O.[H][H], activation energy 1.79 eV, energy change -0.73 eV
* O=C(CBO)OC[SiH3].[H][H], activation energy 1.90 eV, energy change 0.10 eV
* BOC(C)=O.OC[SiH3], activation energy 1.91 eV, energy change 0.55 eV